Computed reactions, easiest found (gas phase, no zero-point energy; relative to separate molecules; products apart, ions in contact; closed-shell steps only)

{"reactant": "CCSO", "reactions_kcal_mol": [{"product": "CC[SH]=O", "reaction_energy": 12, "barrier": 57, "error": 1, "type": "[1,2] hydrogen shift"}, {"product": "C=C.OS", "reaction_energy": 29, "barrier": 58, "error": 1, "type": "loss of ethylene"}, {"product": "CC=S.O", "reaction_energy": 2, "barrier": 58, "error": 1, "type": "loss of water"}, {"product": "CC=S=O.[H][H]", "reaction_energy": 29, "barrier": 70, "error": 1, "type": "loss of hydrogen"}, {"product": "C.C=S=O", "reaction_energy": 18, "barrier": 76, "error": 1, "type": "loss of methane"}, {"product": "CSCO", "reaction_energy": -7, "barrier": 90, "error": 1}]}
{"reactant": "C=CP1CC1O.CC1(CN)NO1", "reactions_kcal_mol": [{"product": "C=CO.C=CP=N.CC(=O)CN", "reaction_energy": -35, "barrier": 22, "error": 1}, {"product": "C=CP(N)CC=O.CC(=O)CN", "reaction_energy": -70, "barrier": 23, "error": 1}]}
{"reactant": "CC(O)C/C(O)=C\\N", "reactions_kcal_mol": [{"product": "C=C(O)CN.CC=O", "reaction_energy": 14, "barrier": 44, "error": 1, "type": "loss of acetaldehyde"}, {"product": "CC(O)CC(=O)CN", "reaction_energy": -12, "barrier": 58, "error": 1, "type": "[1,3] hydrogen shift"}, {"product": "C[C@H](O)C[C@H](O)C=N", "reaction_energy": -5, "barrier": 68, "error": 1, "type": "[1,3] hydrogen shift"}, {"product": "CC(O)C=C=CN.O", "reaction_energy": 28, "barrier": 80, "error": 1, "type": "loss of water"}, {"product": "C/C(O)=C\\N.CC=O", "reaction_energy": 15, "barrier": 91, "error": 1, "type": "loss of acetaldehyde"}, {"product": "C.N/C=C(/O)CC=O", "reaction_energy": 13, "barrier": 91, "error": 1, "type": "loss of methane"}, {"product": "CC(C)O.NC=C=O", "reaction_energy": 24, "barrier": 92, "error": 1}]}
{"reactant": "C[C@H](O)[C@H](O)C=O", "reactions_kcal_mol": [{"product": "CC=O.O/C=C/O", "reaction_energy": 30, "barrier": 42, "error": 1, "type": "loss of acetaldehyde"}, {"product": "CC=O.O/C=C\\O", "reaction_energy": 25, "barrier": 53, "error": 1, "type": "loss of acetaldehyde"}, {"product": "C/C=C(\\O)C=O.O", "reaction_energy": 4, "barrier": 63, "error": 1, "type": "loss of water"}, {"product": "C=CC(O)C=O.O", "reaction_energy": 17, "barrier": 72, "error": 1, "type": "loss of water"}, {"product": "CC(O)/C(O)=C\\O", "reaction_energy": 10, "barrier": 79, "error": 1, "type": "[1,3] hydrogen shift"}, {"product": "C.O=CC(O)C=O", "reaction_energy": 15, "barrier": 90, "error": 1, "type": "loss of methane"}]}
{"reactant": "CCNC(Cl)(NC)C(=S)CC", "reactions_kcal_mol": [{"product": "CCN/C(=[NH+]/C)C(=S)CC.[Cl-]", "reaction_energy": -8, "barrier": 7, "error": 1, "type": "dissociation"}, {"product": "C=N.CCN/C(Cl)=C(/S)CC", "reaction_energy": 22, "barrier": 47, "error": 1}, {"product": "CCN/C(=N/C)C(=S)CC.Cl", "reaction_energy": 5, "barrier": 51, "error": 1, "type": "loss of hydrogen chloride"}, {"product": "CCN[C@]1(Cl)N(C)[C@@]1(S)CC", "reaction_energy": 13, "barrier": 61, "error": 2}]}
{"reactant": "C=C(CN)NP.O=S=C1NC1=O", "reactions_kcal_mol": [{"product": "C/C(CN)=[NH+]/P.O=C1N=C1S[O-]", "reaction_energy": -6, "barrier": 11, "error": 1, "type": "hydrogen transfer between molecules"}, {"product": "C=C(CN)[NH+]=P.O=C1NC1S[O-]", "reaction_energy": 4, "barrier": 20, "error": 2, "type": "hydrogen transfer between molecules"}]}
{"reactant": "C#CC(O)PS.C=CNP1=CN=NC=1", "reactions_kcal_mol": [{"product": "OC(/C=C/C/C=N/p1cnnc1)PS", "reaction_energy": -36, "barrier": 30, "error": 1, "type": "addition"}, {"product": "C=C(C/C=N/p1cnnc1)C(O)PS", "reaction_energy": -36, "barrier": 32, "error": 1, "type": "addition"}]}
{"reactant": "C=C1CCOP1C", "reactions_kcal_mol": [{"product": "C=PC(=C)CCO", "reaction_energy": 32, "barrier": 62, "error": 1}, {"product": "C=P1=C(C)CCO1", "reaction_energy": 40, "barrier": 73, "error": 1, "type": "[1,4] hydrogen shift"}, {"product": "C/P=C(/C)CC=O", "reaction_energy": 18, "barrier": 78, "error": 1}, {"product": "C=CC(=C)P(C)O", "reaction_energy": 6, "barrier": 78, "error": 1}, {"product": "C/P=C(\\C)CC=O", "reaction_energy": 18, "barrier": 84, "error": 1}, {"product": "CC1=P2(C)OCC12", "reaction_energy": 71, "barrier": 101, "error": 1}]}